Isomers by computed energy, kcal/mol (electronic energies, gas phase; best shapes found; from a machine-learned potential, ±0.6 kcal/mol)

C[C@@]1(O)COC[C@@H]1F < COCC(F)C(C)=O < COC/C(F)=C(/C)O
0.0, 8.6, 17.8